Isomers, calculated energies in kJ/mol (gas phase, electronic energies; best shapes found; machine-learned potential, ±2 kJ/mol)

O=C(O)/C=C/C[SiH2]O < O=C(O)CCC(=O)[SiH3] < O/C=C\C=C(\O)O[SiH3] < O/C=C/C=C(/O)O[SiH3] < O=C(O)/C=C/C(O)[SiH3] < OC(O)=C=CC(O)[SiH3]
0, 154, 176, 179, 196, 380

C[C@H]1C(=N)CO[Si@@H]1F < C[C@H]1C(N)=CO[Si@@H]1F < C/C=C(\N)C/[O+]=[Si-]/F < CC[SiH](F)OC=C=N < C/C=C(/N)[C@H]1O[Si@@H]1F
0, 10, 109, 119, 160

C[C@]12CC[C@H](C1)OC2=O < C=C1CCC(C)OC1=O < C=C(C/C=C\C)C(=O)O < C=CCCC(=C)C(=O)O < C=C(C=O)CCC(C)=O < CC(=O)CCC(C)=C=O
0, 57, 91, 95, 113, 131

C=CC1COC(=N)S1 < OC/C=C/CN=C=S < C=CC(CO)SC#N < OC/C=C\CN=C=S
0, 26, 35, 37